Computed barriers and reaction energies (electronic energies, gas phase; reactants and products apart; from a machine-learned potential)

FN(Cl)C1=C[CH2:1][O:2]1>>FN(Cl)C(C=[CH2:1])=[O:2]
broken C1–O2
Ea = 101 ± 2 kJ/mol; ΔE = -142 ± 2 kJ/mol

Cl[N:2](C1=[CH:3]CO1)[F:1]>>Cl/[N:2]=C1\OC[CH:3]1[F:1]
broken F1–N2; formed F1–C3
Ea = 125 ± 9 kJ/mol; ΔE = -277 ± 2 kJ/mol

Cl[N:2]([F:1])[C:3]1=[CH:4]CO1>>Cl[N:2]1[C@@:3]2([F:1])OC[C@@H:4]12
broken F1–N2; formed F1–C3, N2–C4
Ea = 131 ± 9 kJ/mol; ΔE = -142 ± 2 kJ/mol


Br[O:3][C:2]1([NH2:1])CCN1>>Br[OH:3].C1C[C:2](=[NH:1])N1
broken N1–H4, C2–O3; formed O3–H4
Ea = 116 ± 2 kJ/mol; ΔE = +53 ± 2 kJ/mol

N[C:1]1([O:2]Br)CC[NH:3]1>>Br[OH:2].N[C:1]1=[N:3]CC1
broken C1–O2, N3–H4; formed O2–H4
Ea = 121 ± 2 kJ/mol; ΔE = +57 ± 2 kJ/mol

N[C:1]1([O:2][Br:3])CC[NH:4]1>>N[C:1](CC[NH:4][Br:3])=[O:2]
broken C1–N4, O2–Br3; formed Br3–N4
Ea = 149 ± 9 kJ/mol; ΔE = -167 ± 2 kJ/mol

BrO[C:2]1([NH2:1])CC[NH:3]1>>BrO[C:2](CC[NH2:3])=[NH:1]
broken N1–H4, C2–N3; formed N3–H4
Ea = 218 ± 2 kJ/mol; ΔE = -46 ± 2 kJ/mol

BrO[C:2]1([NH2:1])CC[NH:3]1>>BrO[C:2]1=[N:3]CC1.[NH3:1]
broken N1–C2, N3–H4; formed N1–H4
Ea = 257 ± 2 kJ/mol; ΔE = +61 ± 2 kJ/mol


C(/[SH:3])=[C:4]1/CN1.C1NC1C[C:2]#[CH:1]>>C(=[S:3])[C@@:4]1([C:2](C[C@H]2CN2)=[CH2:1])CN1
broken S3–H5; formed C1–H5, C2–C4
Ea = 103 ± 3 kJ/mol; ΔE = -215 ± 3 kJ/mol

C(=C1/CN1)/[SH:3].C1NC1C[C:2]#[CH:1]>>C(=C1/CN1)/[S:3][C:2](CC1CN1)=[CH2:1]
broken S3–H4; formed C1–H4, C2–S3
Ea = 218 ± 4 kJ/mol; ΔE = -158 ± 3 kJ/mol